Reactions found by calculation (gas phase, electronic energies; products apart)

C1C[C:3]1=N[CH2:2][Br:1]>>C1C[C:3]1(N=[CH2:2])[Br:1]
broken Br1–C2; formed Br1–C3
ΔE = -10.7 ± 0.4 kcal/mol; Ea = 34.0 ± 0.6 kcal/mol

N(=C1[CH2:3][CH2:4]1)[CH2:2][Br:1]>>N(C(=[CH2:3])[CH2:4][Br:1])=[CH2:2]
broken Br1–C2, C3–C4; formed Br1–C4
ΔE = -17.9 ± 0.4 kcal/mol; Ea = 34.6 ± 0.4 kcal/mol

BrC[N:1]=C1[CH2:2][CH2:3]1>>BrC[N:1]1C(=[CH2:3])[CH2:2]1
broken C2–C3; formed N1–C2
ΔE = 5.7 ± 0.4 kcal/mol; Ea = 47.1 ± 2.0 kcal/mol

C1C(=N[CH2:2][Br:1])[CH2:3]1>>C1C(N=[CH2:2])=[CH:3]1.[BrH:1]
broken Br1–C2, C3–H4; formed Br1–H4
ΔE = 35.7 ± 0.5 kcal/mol; Ea = 52.4 ± 0.4 kcal/mol

Br[CH2:1]N=C1[CH2:2][CH2:3]1>>Br/[CH:1]=N\C(=[CH2:2])[CH3:3]
broken C1–H4, C2–C3; formed C3–H4
ΔE = -22.9 ± 0.4 kcal/mol; Ea = 53.3 ± 2.1 kcal/mol

Br[CH2:1]N=C1C[CH2:2]1>>Br/[CH:1]=N\C1=[CH:2]C1.[H:3][H:4]
broken C1–H3, C2–H4; formed H3–H4
ΔE = 48.7 ± 0.4 kcal/mol; Ea = 82.1 ± 0.4 kcal/mol